Partners for c1coc(-c2ccco2)c1: lowest calculated barriers found (electronic energies, gas phase; relative to separate molecules; ±0.7 kcal/mol)

| partner | products | barrier (kcal/mol) | reaction energy (kcal/mol) |
|---|---|---|---|
| cyclopentadiene | C1=C[C@@H]2[C@@H]3C=C[C@@](c4ccco4)(O3)[C@@H]2C1 | 23.7 | -7.3 |
| hydroxyborane | OBC1C=C(c2ccco2)OC1 | 27.7 | -14.9 |
| furan | C1=C[C@@H]2[C@H](O1)[C@H]1C=C[C@]2(c2ccco2)O1 | 31.3 | 4.1 |
| methanethiol | CSC1(c2ccco2)C=CCO1 | 38.0 | 1.9 |
| acetic acid | CC(=O)OC1C=C(c2ccco2)OC1 | 38.1 | 1.0 |
| silane | [SiH3]C1(c2ccco2)C=CCO1 | 38.8 | -2.3 |